Computed reactions and barriers (gas phase, electronic energies; relative to separate molecules; products apart, ions in contact; closed-shell steps only)

C[C:3]([CH2:1][NH2+:2]C[NH2:5])=[CH2:4]>>C[C:3]1([NH2+:5]C[NH2:2])[CH2:1][CH2:4]1
broken C1–N2; formed C1–C4, C3–N5
activation energy 58.0 ± 0.5 kcal/mol   ΔE = +6.0 ± 0.5 kcal/mol

C=C(C)[CH2:1][NH2+][CH2:2][NH2:3]>>C=C(C)[CH:1]1[NH2+][CH2:2]1.[NH3:3]
broken C1–H4, C2–N3; formed C1–C2, H4–N3
activation energy 106.8 ± 0.5 kcal/mol   ΔE = +18.1 ± 0.5 kcal/mol

ClC[CH:1](c1cc[cH:3]o1)[Br:2]>>ClC/[CH:1]=C1/C=C[CH:3]([Br:2])O1
broken C1–Br2; formed Br2–C3
activation energy 43.1 ± 0.7 kcal/mol   ΔE = +10.8 ± 0.6 kcal/mol

ClC[CH:1](c1occ[cH:3]1)[Br:2]>>ClC/[CH:1]=C1/OC=C[CH:3]1[Br:2]
broken C1–Br2; formed Br2–C3
activation energy 44.3 ± 2.1 kcal/mol   ΔE = +15.6 ± 0.6 kcal/mol

ClC[CH:1](c1cc[cH:3]o1)[Br:2]>>ClC/[CH:1]=C1\C=C[CH:3]([Br:2])O1
broken C1–Br2; formed Br2–C3
activation energy 44.5 ± 0.7 kcal/mol   ΔE = +11.9 ± 0.6 kcal/mol

Br[CH:2](c1ccco1)[CH2:1][Cl:3]>>Br[C:2](c1ccco1)=[CH2:1].[ClH:3]
broken C1–Cl3, C2–H4; formed Cl3–H4
activation energy 67.4 ± 0.6 kcal/mol   ΔE = +16.7 ± 0.6 kcal/mol

Cl[CH2:1]C(Br)[c:2]1cc[cH:3]o1>>Cl[C@@H:1]1[C@@H](Br)[C@:2]12C=C[CH2:3]O2
broken C1–H4; formed C1–C2, C3–H4
activation energy 83.1 ± 0.6 kcal/mol   ΔE = +34.6 ± 0.6 kcal/mol

ClC[CH:1](Br)[c:2]1ccc[o:3]1>>ClC[C:1](Br)=[C:2]=C/C=C\[OH:3]
broken C1–H4, C2–O3; formed O3–H4
activation energy 84.0 ± 0.6 kcal/mol   ΔE = +37.6 ± 0.7 kcal/mol

CC(Br)[c:1]1ccnc[cH:2]1.C[N+](=[CH2:3])[O-:4]>>C[C@H](Br)[C@:1]12C=CN=C[C@H:2]1[CH2:3]N(C)[O:4]2
formed C1–O4, C2–C3
activation energy 22.8 ± 1.0 kcal/mol   ΔE = -0.6 ± 1.0 kcal/mol

CC(Br)[c:1]1ccnc[cH:2]1.C[N+](=[CH2:3])[O-:4]>>C[C@H](Br)[C@@:1]12C=CN=C[C@@H:2]1[O:4]N(C)[CH2:3]2
formed C1–C3, C2–O4
activation energy 27.8 ± 0.9 kcal/mol   ΔE = +2.5 ± 1.0 kcal/mol

CC(Br)c1ccnc[cH:1]1.C[N+](=[CH2:2])[O-:3]>>CC(Br)c1ccnc[c:1]1[CH2:2]N(C)[OH:3]
broken C1–H4; formed C1–C2, H4–O3
activation energy 46.0 ± 0.9 kcal/mol   ΔE = -22.2 ± 0.9 kcal/mol

CN(C)[CH:1](C)[Br:2].[SiH4:3]>>CN(C)[CH2:1]C.[Br:2][SiH3:3]
broken C1–Br2, Si3–H4; formed C1–H4, Br2–Si3
activation energy 28.9 ± 0.5 kcal/mol   ΔE = -24.1 ± 0.5 kcal/mol

CN(C)C(Br)[CH3:1].[SiH4:2]>>CN(C)C(Br)[CH2:1][SiH3:2].[H:3][H:4]
broken C1–H3, Si2–H4; formed C1–Si2, H3–H4
activation energy 87.0 ± 0.5 kcal/mol   ΔE = +5.4 ± 0.5 kcal/mol

CC(Br)[N:1](C)[CH3:2].[SiH4:3]>>CC(Br)[N:1](C)[SiH3:3].[CH4:2]
broken N1–C2, Si3–H4; formed N1–Si3, C2–H4
activation energy 88.3 ± 0.5 kcal/mol   ΔE = -24.6 ± 0.5 kcal/mol

CN(C)[CH:1](C)Br.[SiH4:2]>>CN(C)[C:1](C)(Br)[SiH3:2].[H:3][H:4]
broken C1–H3, Si2–H4; formed C1–Si2, H3–H4
activation energy 90.2 ± 0.5 kcal/mol   ΔE = +9.0 ± 0.5 kcal/mol

C=C1C(C)(C)C(S)=[C:2]([OH:3])[CH2:1]1>>C=C(C(C)(C)C(S)=[C:2]=[O:3])[CH3:1]
broken C1–C2, O3–H4; formed C1–H4
activation energy 89.7 ± 0.7 kcal/mol   ΔE = +16.6 ± 0.7 kcal/mol

C=C1C(C)(C)C(S)=C([OH:2])[CH2:1]1>>C=C1C(C)(C)C(S)=C([OH2+:2])[CH-:1]1
broken C1–H3; formed O2–H3
activation energy 95.8 ± 0.7 kcal/mol   ΔE = +81.8 ± 0.7 kcal/mol

CC1(C)[C:2](=[CH2:1])[CH2:3]C(O)=[C:4]1S>>CC1(C)[C@:2]2([CH3:1])[CH:3]=C(O)[C@:4]12S
broken C3–H5; formed C1–H5, C2–C4
activation energy 102.2 ± 0.9 kcal/mol   ΔE = +42.1 ± 0.7 kcal/mol

COc1cc[c:2](C(Br)C[SH:1])[cH:3]c1>>COC1=C[C@@H:3]2[S:1]C[C@@H](Br)[C@H:2]2C=C1
broken S1–H4; formed S1–C3, C2–H4
activation energy 66.7 ± 2.2 kcal/mol   ΔE = +20.0 ± 0.8 kcal/mol

COc1ccc([CH:2](Br)[CH2:1][SH:3])[cH:4]c1>>COC1=C[CH2:4]/C(=[CH:2]/Br)C=C1.[CH2:1]=[S:3]
broken C1–C2, S3–H5; formed C4–H5
activation energy 67.2 ± 0.8 kcal/mol   ΔE = +60.2 ± 0.8 kcal/mol

COc1ccc(C(Br)C[SH:1])[cH:2][cH:3]1>>COC1=CC=C2[C@H](Br)C[S:1][C@@H:2]2[CH2:3]1
broken S1–H4; formed S1–C2, C3–H4
activation energy 71.2 ± 0.9 kcal/mol   ΔE = +13.6 ± 0.8 kcal/mol

COc1ccc([CH:2](Br)[CH2:1][SH:3])cc1>>COc1ccc([CH2:2]Br)cc1.[CH2:1]=[S:3]
broken C1–C2, S3–H4; formed C2–H4
activation energy 84.4 ± 0.8 kcal/mol   ΔE = +29.4 ± 0.8 kcal/mol

NC1SN1[C:2]#[N:1].S[CH:4]1CC1=[CH2:3]>>NC1SN1[C:2](=[NH:1])[CH2:3]C1=[C:4](S)C1
broken C4–H5; formed N1–H5, C2–C3
activation energy 37.1 ± 0.8 kcal/mol   ΔE = -13.4 ± 0.8 kcal/mol

C=C1CC1[SH:3].NC1SN1[C:2]#[N:1]>>C=C1C[C@H]1[S:3][C:2](N1S[C@H]1N)=[NH:1]
broken S3–H4; formed N1–H4, C2–S3
activation energy 45.2 ± 0.8 kcal/mol   ΔE = -22.7 ± 0.8 kcal/mol

CC(Br)[C:1](C)=[CH2:2].F[B:3](F)[F:4]>>C[C@H](Br)[C@:1](C)([CH2:2][B:3](F)F)[F:4]
broken B3–F4; formed C1–F4, C2–B3
activation energy 28.2 ± 0.7 kcal/mol   ΔE = +14.2 ± 0.7 kcal/mol

C=C(C)[CH:1](C)[Br:2].F[B:3](F)[F:4]>>C=C(C)[CH:1](C)[F:4].F[B:3](F)[Br:2]
broken C1–Br2, B3–F4; formed C1–F4, Br2–B3
activation energy 37.8 ± 0.9 kcal/mol   ΔE = +25.5 ± 0.7 kcal/mol

CC(Br)[C:1](C)=[CH2:2].F[B:3](F)[F:4]>>C[C@H](Br)[C@:1](C)([CH2:2][F:4])[B:3](F)F
broken B3–F4; formed C1–B3, C2–F4
activation energy 42.2 ± 0.7 kcal/mol   ΔE = +22.8 ± 0.7 kcal/mol

C=C(C)C(Br)[CH3:1].F[B:2](F)[F:3]>>C=C(C)C(Br)[CH2:1][B:2](F)F.[FH:3]
broken C1–H4, B2–F3; formed C1–B2, H4–F3
activation energy 62.5 ± 0.7 kcal/mol   ΔE = +31.5 ± 0.7 kcal/mol